Isomers, calculated energies in kcal/mol (gas phase, no zero-point energy; best shapes found; ±0.7 kcal/mol)

Cc1ccc(C(F)(F)F)s1 < CC1=C(C(F)(F)F)CC1=S < C=C=C(C)C(=S)C(F)(F)F < CC#C/C=C(/S)C(F)(F)F < CC#CCC(=S)C(F)(F)F < C=C=C1CC1(S)C(F)(F)F
0.0, 35.9, 49.1, 51.1, 52.9, 67.8

CN=C=C1C=NCC1 < CN=C=C1C=NC1C < C/C=N\C=C=C=NC
0.0, 25.0, 32.1